Computed reactions, easiest found (electronic energies, gas phase; reactants and products apart; closed-shell steps only; from a machine-learned potential)

Start: SC/N=C1\CNCO1
  [S-]C/[NH+]=C1\CNCO1   activation energy 140 ± 2 kJ/mol, ΔE 85 ± 2 kJ/mol  ([1,3] hydrogen shift)
  C=NC/C(O)=N\CS   activation energy 171 ± 2 kJ/mol, ΔE 25 ± 2 kJ/mol
  C=NC1(S)CNCO1   activation energy 208 ± 2 kJ/mol, ΔE 29 ± 2 kJ/mol  ([1,3] shift of a group)

Start: C[Si](C)(C)/C(=C/C(F)(F)F)C1CC1
  C[Si](C)(C)C1=CCCC1C(F)(F)F   activation energy 244 ± 9 kJ/mol, ΔE -131 ± 4 kJ/mol  ([1,3] shift of a group)
  C[Si](C)(C)C(C=C(F)F)=C1CC1.F   activation energy 302 ± 4 kJ/mol, ΔE 144 ± 4 kJ/mol  (loss of hydrogen fluoride)

Start: S/C=C\C1CC1
  CC/C=C/C=S   activation energy 158 ± 2 kJ/mol, ΔE -52 ± 2 kJ/mol
  CC/C=C\C=S   activation energy 224 ± 9 kJ/mol, ΔE -45 ± 2 kJ/mol
  C1=C[SH+]CC[CH-]1   activation energy 227 ± 9 kJ/mol, ΔE 110 ± 2 kJ/mol  ([1,4] shift of a group)
  C=C/C=C\CS   activation energy 239 ± 2 kJ/mol, ΔE -31 ± 2 kJ/mol
  S[C]CC1CC1   activation energy 272 ± 2 kJ/mol, ΔE 198 ± 2 kJ/mol  ([1,2] hydrogen shift)

Start: C=CC#CC#N.N#CC(=N)O
  CC=C=C(C#N)NC(=O)C#N   activation energy 133 ± 3 kJ/mol, ΔE -108 ± 3 kJ/mol  (addition)
  N#CC1=C=CCN=C1C(=N)O   activation energy 140 ± 3 kJ/mol, ΔE -2 ± 3 kJ/mol  ([4+2] cycloaddition)
  C=CC1=C=C=NC(C(=N)O)=N1   activation energy 148 ± 3 kJ/mol, ΔE 48 ± 3 kJ/mol  ([4+2] cycloaddition)
  N#CC1=C=CCC(C(=N)O)=N1   activation energy 166 ± 3 kJ/mol, ΔE 3 ± 3 kJ/mol  ([4+2] cycloaddition)
  C=C=C=C(C#N)NC(O)C#N   activation energy 189 ± 3 kJ/mol, ΔE 15 ± 3 kJ/mol  (addition)
  C=CC1=C(C#N)NC(O)=C=N1   activation energy 215 ± 3 kJ/mol, ΔE 2 ± 3 kJ/mol  ([4+2] cycloaddition)